[1,3] hydrogen shift: 15 computed examples (gas phase, no zero-point energy; closed-shell steps only)

(barrier; eV)
- C=NCN(CSN)N(C)S → C=NC[NH+](CSN)N(C)[S-]: 1.43 ± 0.03
- CC=C=CPC → C/C=C\C=P\C: 2.04 ± 0.02
- N#CC#C/N=C1\BN1 → N#CC#CNC1=NB1: 2.28 ± 0.02
- NC1C/C(=C(/Br)C(=O)F)N1 → [NH3+]C1CC(/C(Br)=C(\[O-])F)=N1: 2.29 ± 0.03
- CC1=C(C(=S)CF)OCCO1 → CC1=C(/C(S)=C\F)OCCO1: 2.33 ± 0.03
- CC/C(O)=C(/C)C(=O)C=O → CCC(=O)C(C)C(=O)C=O: 2.39 ± 0.02
- C=C(F)CC=N → C=C(F)/C=C/N: 2.70 ± 0.02
- CC1=NSCNC1(C)CN → C=C1NSCNC1(C)CN: 2.81 ± 0.03
- C/C(Br)=C\C(=O)C(F)N(C)O → C/C(Br)=C\C(O)=C(/F)N(C)O: 3.13 ± 0.03
- COC(=O)C([O-])CC=O → COC(=O)C(O)/C=C\[O-]: 3.14 ± 0.02
- CC(CCl)C(=O)SN → C/C(CCl)=C(/O)SN: 3.15 ± 0.03
- C/C(O)=N/C(N)(C#N)C[SiH3] → C=C(O)NC(N)(C#N)C[SiH3]: 3.19 ± 0.03
- CCC(Cl)/C(N)=C(\C)N → CC/C(Cl)=C(/[NH3+])[C-](C)N: 3.23 ± 0.03
- CC/C(=C/N)CC(N)Cl → CC[C@@H](C=N)C[C@H](N)Cl: 3.32 ± 0.03
- CC(=O)O/C(C)=[NH+]\C(F)F → C=C(O)O/C(C)=[NH+]\C(F)F: 3.59 ± 0.03